Loss of methane, calculated (gas phase, electronic energies; products apart; closed-shell steps only; ±3 kJ/mol)

(reaction energy; kJ/mol)
C[C@]1(N=N)N=NCC[C@@H]1CP>>C.N=NC1=NN=CCC1CP  42
C/C(=N\CCCl)NC(C)(N)S>>C.C/C(=N\CCCl)NC(N)=S  -28
CC/C=C(\C)C(=C=O)OCBr>>C.C=CC(=C)C(=C=O)OCBr  110
CC/C(=N\CF)N(C)CC>>C.C=C(/N=C/F)N(C)CC  85
CC1(Cl)COCCCP1>>C.ClC1=PCCCOC1  92
CC=C=C1CC[SiH2]N1C>>C.C#CC1=CC[SiH2]N1C  90
CCNC(C)N=O>>C.C=NC(C)N=O  86
C[C@H](N)[C@@](C)(O)[C@@H](O)ON>>C.C[C@H](N)C(=O)[C@@H](O)ON  59
CN/C=N/C(C)OC>>C.CN/C=N/C(C)=O  -60
CN/C(C)=C(/C)C=C(C)C>>C.CN=C=C(C)C=C(C)C  101